[1,2] hydrogen shift, calculated reaction energy and barrier (electronic energies, gas phase; closed-shell steps only)

(reaction energy, barrier; kcal/mol)
- CC1SC=CCC1=O → CC1S[C]CCC1=O: 43.2 ± 0.6, 65.3 ± 0.6
- C[C@H]1OC2=NC[C@@H]1C2 → C[C@H]1OC2=[NH+][CH-][C@@H]1C2: 0.5 ± 0.6, 52.9 ± 2.1
- CC[SiH2]C1CN1C → CC[SiH2][C-]1C[NH+]1C: 44.7 ± 0.5, 66.2 ± 0.5
- N#CC(F)=C=CO → N#C/C(F)=C\[C]O: 29.1 ± 0.5, 65.5 ± 0.5
- FC(Cl)=C=C=C1NN1 → FC(Cl)=C=C=C1[N-][NH2+]1: 16.2 ± 0.6, 44.2 ± 0.6
- CC1=CNOCP1F → CC1=CNOC=[PH]1F: 33.3 ± 0.6, 58.6 ± 0.6